[1,5] shift of a group, calculated (electronic energies, gas phase; closed-shell steps only; from a machine-learned potential)

reaction energy, barrier in kcal/mol
- COc1ccc(/C=N\CCl)cc1 → C=N/C=C1/C=CC(OC)=CC1Cl: 23.2 ± 0.8, 33.4 ± 0.8
- COC1CC[C+](C)C1 → C=C(C)CC1C[O+]1C: 24.3 ± 0.3, 40.5 ± 0.3
- CC1=C(C)C(C)(C)C=C1 → CC1=CC(C)C(C)=C1C: -1.7 ± 0.4, 45.6 ± 0.4
- C#C/C=N\CCN → C=NC=C=CCN: 0.9 ± 0.5, 70.5 ± 2.1
- CC#C/C=N\CC1CO1 → C=NC=C=C(C)C1CO1: 2.3 ± 0.6, 71.5 ± 0.6
- C#C/C=N\CCCl → C=NC=C=CCCl: 1.1 ± 0.5, 73.9 ± 2.1